Computed reactions and barriers (gas phase, no zero-point energy; reactants and products apart; ±0.6 kcal/mol)

NS[C:3](=C=[N:4]O)[N:2]=[NH:1] → NS[C:3]#C[NH:4]O.[N:1]#[N:2] (loss of nitrogen): broken N1–H5, N2–C3; formed N4–H5; reaction energy -38.6 kcal/mol; activation energy 17.8 kcal/mol

N[S:4][C:3](=C=NO)[N:2]=[NH:1] → N[SH+:4][C:3]#C[N-]O.[N:1]#[N:2] (loss of nitrogen): broken N1–H5, N2–C3; formed S4–H5; reaction energy -5.0 kcal/mol; activation energy 27.0 kcal/mol

NSC(N=[NH:1])=[C:2]=NO → N/[S+]=C(N=[N-:1])\[CH:2]=N\O ([1,4] hydrogen shift): broken N1–H3; formed C2–H3; reaction energy -26.9 kcal/mol; activation energy 30.5 kcal/mol

N=NC(SN)=[C:1]=N[OH:2] → N=N/C(SN)=[CH:1]/N=[O:2] ([1,3] hydrogen shift): broken O2–H3; formed C1–H3; reaction energy 0.6 kcal/mol; activation energy 62.1 kcal/mol

CSC(O)C[OH:1].O[C:3](SCF)=[CH2:2] → CS[C@@H](O)C[O:1][C@@:3](O)(SCF)[CH3:2] (addition): broken O1–H4; formed O1–C3, H4–C2; reaction energy -20.3 kcal/mol; activation energy 50.9 kcal/mol

CSC(O)[CH2:1]O.O[C:3](SCF)=[CH2:2] → CS[C@@H](O)[C@@H:1](O)[C@@:3](O)(SCF)[CH3:2] (addition): broken C1–H4; formed C1–C3, H4–C2; reaction energy -24.9 kcal/mol; activation energy 84.5 kcal/mol

CS[CH:1](O)CO.O[C:3](SCF)=[CH2:2] → CS[C@@:1](O)(CO)[C@@:3](O)(SCF)[CH3:2] (addition): broken C1–H4; formed C1–C3, H4–C2; reaction energy -22.5 kcal/mol; activation energy 85.2 kcal/mol

CC[C:1](C)(/C(C)=C\[NH2:3])[Cl:2] → CC/[C:1](C)=C(/C)C=[NH:3].[ClH:2] (loss of hydrogen chloride): broken C1–Cl2, N3–H4; formed Cl2–H4; reaction energy 14.3 kcal/mol; activation energy 16.5 kcal/mol

CCC(C)(Cl)/[C:1](C)=C\[NH2:2] → CC[C@@](C)(Cl)[C@H:1](C)C=[NH:2] ([1,3] hydrogen shift): broken N2–H3; formed C1–H3; reaction energy -1.8 kcal/mol; activation energy 73.3 kcal/mol

CC[C:1](Cl)(/C(C)=C\[NH2:3])[CH3:2] → CC/[C:1](Cl)=C(/C)C=[NH:3].[CH4:2] (loss of methane): broken C1–C2, N3–H4; formed C2–H4; reaction energy 15.6 kcal/mol; activation energy 74.7 kcal/mol

CC[C:1](Cl)(/C(C)=C\[NH2:3])[CH3:2] → CC/[C:1](Cl)=C(\C)C=[NH:3].[CH4:2] (loss of methane): broken C1–C2, N3–H4; formed C2–H4; reaction energy 15.4 kcal/mol; activation energy 77.1 kcal/mol